Substitution at carbon, calculated barrier and reaction energy (electronic energies, gas phase; relative to the pair in contact; products in contact; machine-learned potential, ±0.6 kcal/mol)

barrier, reaction energy in kcal/mol
C=C(C)CBr.[CH2-]C#N | C=C(C)CCC#N.[Br-] | 1.9 | -62.0
CCBr.[C-]#N | CCC#N.[Br-] | 10.3 | -43.5
CC(=O)[O-].NCCBr | CC(=O)OCCN.[Br-] | 11.2 | -20.5
NCCBr.O=N[O-] | NCCON=O.[Br-] | 11.7 | -13.2
C=C[O-].FC(F)CBr | C=COC(F)CBr.[F-] | 35.1 | +0.2
FC(F)(F)OCBr.[C-]#N | N#CC(F)(F)OCBr.[F-] | 52.9 | +33.5